Calculated relative energies of isomers, kcal/mol (gas phase, electronic energies; best shapes found; from a machine-learned potential, ±0.6 kcal/mol)

CCC(=O)[C@H](P)[C@@H](C)C=O  0.0
CC/C(O)=C(/P)C(C)C=O  9.4
CC/C(O)=C1/P[C@H](O)[C@@H]1C  16.9

---

CC(C#N)C(=O)S  0.0
CC(C#N)C(O)=S  2.4
C/C(C#N)=C(/O)S  9.1

---

CN[C@H]1C[C@@H](N)[C@@](C)(CO)O1  0.0
C/N=C/O[C@](C)(CO)[C@@H](C)N  10.4
CN[C@@H](CC=N)O[C@H](C)CO  19.3

---

NC(O)C(=O)C(=O)F  0.0
N=CC(=O)C(O)(O)F  2.7
N[C@H]1O[C@](O)(F)C1=O  12.2

---

C=C1CCC(=S)C1N  0.0
C#C/C(N)=C(\S)CC  28.1
C#CC(N)C(=S)CC  33.2
CCC1SC=C=C1N  34.4
CC[C@]12[NH2+][C@H]1[C-]=CS2  71.6

---

C=C1N=COC(C)(F)CO1  0.0
CC1(/N=C\CC(=O)F)CO1  1.0
C=C(F)O/C=N\C1(C)CO1  29.3